Loss of isocyanic acid, calculated (gas phase, electronic energies; products apart, ions in contact; closed-shell steps only; machine-learned potential, ±0.6 kcal/mol)

(barrier, reaction energy; kcal/mol)
- CC(C)(C(=N)O)C(=S)Cl → CC(C)=C(S)Cl.N=C=O: 40.0, 5.5
- C=C(BC)OC#N → C#CBC.N=C=O: 40.7, 0.8
- NC(=O)C#CCO → C#CCO.N=C=O: 72.7, 15.3
- CC(C)(C)[N+]#C/C=C\C(N)=O → C=CC#[N+]C(C)(C)C.N=C=O: 85.7, 15.6